Computed reactions, easiest found (gas phase, electronic energies; products apart; from a machine-learned potential)

reaction, barrier, reaction energy (kcal/mol)
CC1=NC(C=O)OCCC1 >> CC1=CCCO[C@H]2[C@@H](O)N12  45.8 ± 0.7  18.5 ± 0.7
CC1=NC(C=O)OCCC1 >> CC(CCC=O)/N=C/C=O  50.6 ± 0.7  -0.6 ± 0.7
CC1=NC(C=O)OCCC1 >> C/C(CCC=O)=N/C=C\O  54.1 ± 0.8  -1.1 ± 0.7
CC1=NC(C=O)OCCC1 >> CC1=NC2(CO2)OCCC1  54.8 ± 0.7  14.1 ± 0.7
CC1=NC(C=O)OCCC1 >> CC(CCC=O)/N=C\C=O  59.5 ± 0.7  6.1 ± 0.7
CC1=NC(C=O)OCCC1 >> CC(=C/CCO)/N=C/C=O  59.9 ± 0.7  9.0 ± 0.7
CC1=NC(C=O)OCCC1 >> C=O.CC1=N[CH-][O+]=CCC1  73.2 ± 0.7  62.8 ± 0.7
CC1=NC(C=O)OCCC1 >> C/C(CCC=O)=N/C=C/O  75.4 ± 0.8  4.3 ± 0.7
CCN(C)C(=O)COCN >> C=N.CCN(C)C(=O)CO  51.3 ± 0.7  13.7 ± 0.7
CCN(C)C(=O)COCN >> CCNC.O=C1COCN1  63.7 ± 0.7  11.0 ± 0.7
CCN(C)C(=O)COCN >> CCN(C)/C(O)=C\OCN  67.0 ± 0.7  29.9 ± 0.7
CCN(C)C(=O)COCN >> C=C.CNC(=O)COCN  88.9 ± 0.7  16.8 ± 0.7
CCCC1=C(C)CC1 >> C=C(C)C(=C)CCC  38.2 ± 0.4  -6.7 ± 0.3
CCCC1=C(C)CC1 >> C=C=C(CC)CCC  104.4 ± 0.3  7.8 ± 0.3